Lowest calculated barriers found (electronic energies, gas phase; products apart; closed-shell steps only; from a machine-learned potential, ±3 kJ/mol)

CSC(CO)OC/C(C)=C\N

| product | barrier (kJ/mol) | reaction energy (kJ/mol) |
|---|---|---|
| C=C(C)C=N.CSC(O)CO | 160 | +40 |

---

N#COC(N)(Cl)N(N)CO

| product | barrier (kJ/mol) | reaction energy (kJ/mol) |
|---|---|---|
| Cl.N#COC(=N)N(N)CO | 61 | +49 |
| C=O.N#COC(N)(Cl)NN | 238 | +81 |

---

ClC(Cl)=C1[C@H]2CC[C@@H]12

| product | barrier (kJ/mol) | reaction energy (kJ/mol) |
|---|---|---|
| ClC(Cl)C1=CCC=C1 | 317 | -187 |
| ClC1=C(Cl)[C@@H]2CC[C@H]12 | 323 | -72 |